[1,5] hydrogen shift, calculated (gas phase, electronic energies; closed-shell steps only; ±3 kJ/mol)

reaction energy in kJ/mol
C=NC1=C(N)OC1CO>>C/N=C1\C(=N)OC1CO  -51
CC(/C=C\N)=C\OCF>>C/C(=C/C=N)COCF  7
C=NC(=O)/C(C)=C\C>>C=C/C(C)=C(\O)N=C  43
CCC1=C(C)N=CC1F>>CCC1C(F)=CN=C1C  -10
CC(=C=N)/C=C(/P)C=O>>C/C(C=N)=C/C(P)=C=O  -41
O=C1C=C1C1=C(O)CN1>>O=C1C/C1=C1/NCC1=O  -32
C=C(F)C(=O)/C(F)=C/C>>C=C/C(F)=C(\O)C(=C)F  40
C=C(C)/C(CC=N)=C(\C)F>>C=C(F)C(CC=N)=C(C)C  7
CC1=C(C)CC(C(=O)P)=C1>>CC1=CC(C(=O)P)=CC1C  17
CCCC1=NOCC=C1F>>CCCC1=C(F)C=CON1  42
C=CC#C/C(=N\C)OCC>>C=CC=C=C(N=C)OCC  41
CCC1=C(F)N=CC(C)N1>>CCC1=NC(C)CN=C1F  -40
CC/N=C1\C=CCCO1>>CCNC1=CC=CCO1  8
NCC/C(O)=N/C#CCl>>NCCC(=O)N=C=CCl  -58
C=C1C=NCSC1(C)/N=N/C>>C/N=N/C1(C)SC=NC=C1C  -27
O=C(Br)C(=O)C1=NNC1>>O=C(Br)/C(O)=C1\CN=N1  14
CC1=C(O)N=NCN1>>CC1NC=NN=C1O  -64
CC(=C=N)/C=C(/P)C=O>>C/C(C#N)=C/C(P)C=O  -104
CC1=C(O)N=NCN1>>CC1=NCNN=C1O  -49